Calculated barriers (gas phase, no zero-point energy; relative to separate molecules)

C=CC(=N)SC=C=O
→ N=C=CCC(=O)C=S: Ea = 1.97 ± 0.02 eV  ([3,3] sigmatropic shift)
→ C=CC#N.O=CC=S: Ea = 2.15 ± 0.02 eV
→ CC1C(=N)[S+]1C#C[O-]: Ea = 2.55 ± 0.02 eV

CC/C(Cl)=C/Cl.CN(C)C(=O)Cl
→ C/C=C(\Cl)[C@H](Cl)[C@@](O)(Cl)N(C)C: Ea = 2.10 ± 0.04 eV  (addition)
→ C/C=C(\Cl)[C@H](Cl)O[C@H](Cl)N(C)C: Ea = 2.48 ± 0.04 eV  (addition)
→ CC/C(Cl)=C(/Cl)C(O)(Cl)N(C)C: Ea = 2.75 ± 0.04 eV  (addition)

C1CC2(C1)NO2
→ O=C1CCCN1: Ea = 1.49 ± 0.09 eV
→ ONC1=CCC1: Ea = 2.93 ± 0.02 eV